Lowest calculated barriers found (electronic energies, gas phase; from a machine-learned potential)

{
  "reactant": "CS(=O)c1ccc(Br)s1",
  "reactions_kj_mol": [
    {
      "product": "[CH2-][S+](O)c1ccc(Br)s1",
      "barrier": 211,
      "reaction_energy": 114,
      "error": 3,
      "type": "[1,3] hydrogen shift"
    },
    {
      "product": "C[S+](O)c1[c-]cc(Br)s1",
      "barrier": 258,
      "reaction_energy": 253,
      "error": 3,
      "type": "[1,4] hydrogen shift"
    },
    {
      "product": "C[S+]1OC2(Br)C=C[C-]1S2",
      "barrier": 275,
      "reaction_energy": 249,
      "error": 3,
      "type": "ring closure (ring of 5)"
    },
    {
      "product": "CSC1=CC(Br)(C=O)S1",
      "barrier": 429,
      "reaction_energy": 40,
      "error": 3
    },
    {
      "product": "C[S+]1[C-]=CC(C(=S)Br)O1",
      "barrier": 435,
      "reaction_energy": 260,
      "error": 9,
      "type": "sigmatropic shift"
    }
  ]
}